Calculated relative energies of isomers, kcal/mol (gas phase, electronic energies; best shapes found; ±0.7 kcal/mol)

| isomer | energy |
|---|---|
| NC(=O)c1cccs1 | 0.0 |
| N=C(O)c1cccs1 | 11.3 |
| NC(=O)C=C=CC=S | 46.9 |
| NC1C=CSC1=C=O | 47.2 |
| O=C1NC12C=CCS2 | 54.7 |
| N=C([O-])C1=[S+]C=CC1 | 63.6 |

| isomer | energy |
|---|---|
| C=NC(=C)CCC | 0.0 |
| CCCC1=NCC1 | 1.1 |
| CC/C=C1\CCN1 | 6.5 |

| isomer | energy |
|---|---|
| C=C1CC[C@H](O)[C@]1(C)CON | 0.0 |
| C=C(CCC=O)C(C)CON | 9.4 |
| C=C(CC)C(C)(C=O)CON | 9.6 |
| C#C[C@@](C)(CON)[C@@H](O)CC | 31.3 |
| C#CCC[C@H](O)[C@H](C)CON | 31.4 |

| isomer | energy |
|---|---|
| C#Cc1ccc(C(=C)CC)s1 | 0.0 |
| C#Cc1ccc(C(C)C=C)s1 | 4.5 |
| C#Cc1ccc(C2CCC2)s1 | 7.6 |
| C1=C=CSC(C2CCC2)=CC=1 | 64.6 |